Loss of hydrogen sulfide, calculated (electronic energies, gas phase; products apart; closed-shell steps only)

(barrier, reaction energy; kJ/mol)
CNCC(S)OCN → CN/C=C/OCN.S: 252 ± 2, +85 ± 2
CC(C)(CO)C1=CCC1S → CC(C)(CO)C1=CC=C1.S: 316 ± 9, +240 ± 3
C[C@H](S)CC[C@H](C)Cl → C/C=C/CC(C)Cl.S: 289 ± 3, +88 ± 2
C[C@]1(S)CO[C@@H]2N[C@@H]21 → C=C1CO[C@@H]2N[C@H]12.S: 287 ± 9, +96 ± 2
CC/C(C)=N\CS → C=N/C(C)=C/C.S: 205 ± 2, +89 ± 2
C=C=C1CC(S)CO1 → C=C=C1C=CCO1.S: 300 ± 2, +71 ± 2
CC(C)(S)OC(Br)CO → C=C(C)OC(Br)CO.S: 258 ± 3, +89 ± 3
CNC(S)N(C)C(C)C → C/N=C/N(C)C(C)C.S: 207 ± 3, +15 ± 3
CN1CNC(S)C1 → CN1C=CNC1.S: 231 ± 2, +83 ± 2
CC(=O)OC(C)(N)S → CC(=N)OC(C)=O.S: 182 ± 2, +55 ± 2